Reactions found by calculation (gas phase, no zero-point energy; reactants and products apart; closed-shell steps only; machine-learned potential)

CC(C[SiH3])[C:2]([BH:1]C)=[O:3]>>C[C@H](C[SiH3])[C@H:2]1[B:1](C)[O:3]1
broken B1–H4; formed B1–O3, C2–H4
activation energy 39.3 ± 0.6 kcal/mol; ΔE -20.1 ± 0.6 kcal/mol

CBC(=[O:1])[CH:2](C)C[SiH3]>>CB/C([OH:1])=[C:2](/C)C[SiH3]
broken C2–H3; formed O1–H3
activation energy 65.5 ± 0.6 kcal/mol; ΔE -1.4 ± 0.6 kcal/mol

* * *

CC(O)[B:1]1C[O:2][CH2:3][PH:4]1>>CC(O)[B:1]1C[O:2]1.[CH2:3]=[PH:4]
broken B1–P4, O2–C3; formed B1–O2
activation energy 41.8 ± 0.6 kcal/mol; ΔE 19.2 ± 0.6 kcal/mol

CC(O)B1C[O:1]C[PH:2]1>>CC(O)[B-]1=[P:2]C[OH+:1]C1
broken P2–H3; formed O1–H3
activation energy 42.7 ± 0.6 kcal/mol; ΔE 31.7 ± 0.6 kcal/mol

C[CH:1](O)[B:2]1PCO[CH2:3]1>>C/[C:1](O)=[B:2]/PCO[CH3:3]
broken C1–H4, B2–C3; formed C3–H4
activation energy 48.9 ± 0.6 kcal/mol; ΔE 40.8 ± 0.6 kcal/mol

CC(O)[B:1]1[CH2:2]OC[PH:3]1>>CC(O)/[B:1]=[P:3]\CO[CH3:2]
broken B1–C2, P3–H4; formed C2–H4
activation energy 52.2 ± 0.6 kcal/mol; ΔE 33.2 ± 0.6 kcal/mol

C1OCB([CH:2]([CH3:1])[OH:3])P1>>C1OCB([CH:2]=[CH2:1])P1.[OH2:3]
broken C1–H4, C2–O3; formed O3–H4
activation energy 66.1 ± 0.6 kcal/mol; ΔE 8.6 ± 0.6 kcal/mol

C[CH:1]([OH:2])[B:3]1COCP1>>C1OC[BH:3]P1.C[CH:1]=[O:2]
broken C1–B3, O2–H4; formed B3–H4
activation energy 91.6 ± 0.7 kcal/mol; ΔE 19.0 ± 0.6 kcal/mol

* * *

C[C:1]1=CC2=C(C2)[Si:2]1(C)[OH:3]>>C/[CH:1]=C/C1=C([Si:2](C)=[O:3])C1
broken C1–Si2, O3–H4; formed C1–H4
activation energy 58.7 ± 0.6 kcal/mol; ΔE 13.2 ± 0.6 kcal/mol

C[Si]1(O)C([CH3:1])=CC2=[C:2]1C2>>C[Si@]1(O)C(=[CH2:1])C=C2C[C@H:2]21
broken C1–H3; formed C2–H3
activation energy 71.4 ± 0.7 kcal/mol; ΔE -7.9 ± 0.6 kcal/mol

C[Si]1(O)C2=C(C=[C:1]1C)[CH2:2]2>>C[Si@@]1(O)C2=[CH:2]C2=C[C@H:1]1C
broken C2–H3; formed C1–H3
activation energy 87.7 ± 0.7 kcal/mol; ΔE 10.6 ± 0.6 kcal/mol

* * *

N[C@H:1]1C[C@H:2]([Cl:3])N=N1>>N[C:1]1=NN=[CH:2]C1.[ClH:3]
broken C1–H4, C2–Cl3; formed Cl3–H4
activation energy 44.2 ± 0.5 kcal/mol; ΔE -0.5 ± 0.5 kcal/mol

Cl[C@H]1C[C@H:2]([NH2:1])[N:3]=N1>>ClC(C[CH:2]=[NH:1])N=[NH:3]
broken N1–H4, C2–N3; formed N3–H4
activation energy 55.9 ± 0.5 kcal/mol; ΔE 15.4 ± 0.5 kcal/mol

* * *

C1=[CH:1][C@H]2[S:2][C@@H:3]12.O=C=CP(O)[SH:4]>>O=C=CP(O)[S:4][C@@H:1]1C=[CH:3][C@@H]1[SH:2]
broken S2–C3, S4–H5; formed C1–S4, S2–H5
activation energy 26.8 ± 0.8 kcal/mol; ΔE -35.5 ± 0.8 kcal/mol

O=C=CP(S)[OH:3].S1[C@@H]2[C@H]1[CH:2]=[CH:1]2>>O=C=CP(S)[O:3][C@H:1]1[C@@H]2S[C@@H]2[CH2:2]1
broken O3–H4; formed C1–O3, C2–H4
activation energy 38.5 ± 0.8 kcal/mol; ΔE -31.6 ± 0.8 kcal/mol

O=C=CP(O)[SH:3].S1[C@@H]2[C@H]1[CH:2]=[CH:1]2>>O=C=CP(O)[S:3][C@@H:2]1[C@H]2S[C@H]2[CH2:1]1
broken S3–H4; formed C1–H4, C2–S3
activation energy 40.4 ± 0.8 kcal/mol; ΔE -38.9 ± 0.8 kcal/mol

C1=[CH:1][C@H]2S[C@@H:2]12.O=[C:3]=[CH:4]P(O)S>>O=[C:3]([C@H:1]1C=[C:2]2S[C@H]12)[CH2:4]P(O)S
broken C2–H5; formed C1–C3, H5–C4
activation energy 64.7 ± 0.8 kcal/mol; ΔE 13.9 ± 0.8 kcal/mol

* * *

CCC[CH:1](CO)C(CC)=[NH:2]>>CCC/[C:1](CO)=C(\CC)[NH2:2]
broken C1–H3; formed N2–H3
activation energy 71.0 ± 0.7 kcal/mol; ΔE 4.9 ± 0.7 kcal/mol

CCCC(CO)[C:1](=N)[CH2:2][CH3:3]>>CCCC(CO)[CH:1]=N.[CH2:2]=[CH2:3]
broken C1–C2, C3–H4; formed C1–H4
activation energy 93.4 ± 2.1 kcal/mol; ΔE 33.3 ± 0.7 kcal/mol

CCC[CH:1](C(=N)CC)[CH2:2][OH:3]>>CCC[CH2:1]C(=N)CC.[CH2:2]=[O:3]
broken C1–C2, O3–H4; formed C1–H4
activation energy 94.3 ± 0.7 kcal/mol; ΔE 22.0 ± 0.7 kcal/mol

CCC[CH:1](CO)[C:2](CC)=[NH:3]>>CCC[CH2:1]CO.CC[C:2]#[N:3]
broken C1–C2, N3–H4; formed C1–H4
activation energy 105.0 ± 0.8 kcal/mol; ΔE 8.7 ± 0.7 kcal/mol

* * *

C=[C:1]([OH:2])[NH:3]CSC>>C=[C:1]=[O:2].CSC[NH2:3]
broken C1–N3, O2–H4; formed N3–H4
activation energy 37.8 ± 0.5 kcal/mol; ΔE 15.8 ± 0.5 kcal/mol

CSCNC(=[CH2:1])[OH:2]>>CSCNC([CH3:1])=[O:2]
broken O2–H3; formed C1–H3
activation energy 41.1 ± 0.5 kcal/mol; ΔE -25.9 ± 0.5 kcal/mol

C=C(O)[NH:1][CH2:2][S:3]C>>C=C(O)[N:1]=[CH2:2].C[SH:3]
broken N1–H4, C2–S3; formed S3–H4
activation energy 55.1 ± 0.5 kcal/mol; ΔE 21.4 ± 0.5 kcal/mol

CSC[NH:2]C(O)=[CH2:1]>>CSC/[N:2]=C(\O)[CH3:1]
broken N2–H3; formed C1–H3
activation energy 58.0 ± 0.5 kcal/mol; ΔE -13.2 ± 0.5 kcal/mol

C=[C:1]([OH:2])[NH:3]CSC>>C=[C:1]=[N:3]CSC.[OH2:2]
broken C1–O2, N3–H4; formed O2–H4
activation energy 62.4 ± 0.5 kcal/mol; ΔE 23.0 ± 0.5 kcal/mol

C(NC(=[CH2:1])[OH:2])[S:3][CH3:4]>>C(NC([CH2:1][CH3:4])=[O:2])[SH:3]
broken O2–H5, S3–C4; formed C1–C4, S3–H5
activation energy 75.3 ± 0.5 kcal/mol; ΔE -26.6 ± 0.5 kcal/mol

* * *

FCO[CH:1]([Cl:2])[CH2:3]F>>FCO/[CH:1]=[CH:3]/F.[ClH:2]
broken C1–Cl2, C3–H4; formed Cl2–H4
activation energy 53.1 ± 0.5 kcal/mol; ΔE 24.0 ± 0.5 kcal/mol

FCO[CH:1]([Cl:2])[CH2:3][F:4]>>FCO[CH:1]([CH2:3][Cl:2])[F:4]
broken C1–Cl2, C3–F4; formed C1–F4, Cl2–C3
activation energy 57.6 ± 0.5 kcal/mol; ΔE -5.3 ± 0.5 kcal/mol

FCO[CH:1](Cl)[CH2:2][F:3]>>FCO[C:1](Cl)=[CH2:2].[FH:3]
broken C1–H4, C2–F3; formed F3–H4
activation energy 73.5 ± 0.5 kcal/mol; ΔE 16.4 ± 0.5 kcal/mol

FC[O:1][CH:2](Cl)[CH2:3]F>>F/[CH:3]=[CH:2]/Cl.FC[OH:1]
broken O1–C2, C3–H4; formed O1–H4
activation energy 79.9 ± 0.5 kcal/mol; ΔE 24.2 ± 0.5 kcal/mol

FC[CH:3]([O:2][CH2:1]F)[Cl:4]>>FC[CH:3]=[O:2].F[CH2:1][Cl:4]
broken C1–O2, C3–Cl4; formed C1–Cl4
activation energy 80.2 ± 0.5 kcal/mol; ΔE 17.0 ± 0.5 kcal/mol

FC[CH:4](Cl)[O:3][CH2:2][F:1]>>FC[CH:4](Cl)[F:1].[CH2:2]=[O:3]
broken F1–C2, O3–C4; formed F1–C4
activation energy 84.4 ± 0.5 kcal/mol; ΔE 19.0 ± 0.5 kcal/mol